Addition, calculated barrier and reaction energy (electronic energies, gas phase; relative to separate molecules; closed-shell steps only; ±0.8 kcal/mol)

barrier, reaction energy in kcal/mol
C=C(P)/N=N/Cl.O=C1CCNN1>>O=C1NNCC1C/C(P)=N\NCl  47  -17
C=C(C)/C=C/Br.FCC1C[SiH2]1>>CC(C)=C[C@@H](Br)[Si@H]1C[C@H]1CF  26  -30
C=C=CBr.ClCC1CC=N1>>ClCC1C=CN1C/C=C/Br  39  -25
C=CC(P)OC.NC(C=O)CO>>CO[C@@H](P)[C@H](C)O/C=C(/N)CO  40  -10
C=C(O)N(C)O.C=CC(=C)Br>>C=C(Br)C(C)CC(=O)N(C)O  24  -47
C=CC(S)C=C.N/C(O)=C/SP>>C=CC(S)CCO/C(N)=C\SP  55  -12
COCC(F)=S.O=c1[nH]c(F)no1>>COCC(F)(S)Oc1nc(F)no1  16  -4
C/C(O)=C(/C)F.N=C1CNN1>>CC(=O)[C@@](C)(F)[C@@]1(N)CNN1  16  -28
C=C(O)N(C)O.C=CC(=C)Br>>C=C(Br)CCCC(=O)N(C)O  21  -45
C=CCC1CS1.CCN(N)SN>>CCN(N)SN[C@@H](C)C[C@H]1CS1  59  -22
N#COC(=O)F.O=C(Cl)NO>>N=C(OC(=O)F)O/C(Cl)=N\O  37  -10
CC1=CN(N)C1.OC/C(O)=N/O>>CC1(N(O)C(=O)CO)CN(N)C1  42  -30
C1=CCSCC1.N=C=C=CO>>N=C=C(C=O)C1CCSCC1  26  -47
C1=CCSCC1.N=C=C=CO>>OC=C=CNC1C=CCSC1  41  -18
CC(=S)C=O.CC(Br)C1C=C1>>C=C(C=O)S[C@@H]1C[C@H]1[C@@H](C)Br  13  -46